Computed reactions, easiest found (gas phase, no zero-point energy; reactants and products apart; from a machine-learned potential)

reactant: C=C(C)SC(C)(C)OC
product: C=C(C)OC.CC(C)=S
barrier: 45.6 ± 0.7 kcal/mol
reaction energy: 15.4 ± 0.6 kcal/mol

reactant: C=C(C)SC(C)(C)OC
product: COC(C)(C)CC(C)=S
barrier: 54.2 ± 0.6 kcal/mol
reaction energy: -3.0 ± 0.6 kcal/mol

reactant: C=C(C)SC(C)(C)OC
product: C=C(C)SC(=C)C.CO
barrier: 66.6 ± 0.6 kcal/mol
reaction energy: 18.8 ± 0.6 kcal/mol

reactant: C=C(C)SC(C)(C)OC
product: C=C(C)SCC(C)OC
barrier: 79.2 ± 0.7 kcal/mol
reaction energy: 2.2 ± 0.6 kcal/mol

reactant: C=C(C)SC(C)(C)OC
product: CC(C)=O.CCC(C)=S
barrier: 83.1 ± 2.1 kcal/mol
reaction energy: -5.5 ± 0.6 kcal/mol

reactant: C=C(C)SC(C)(C)OC
product: C=C=C.COC(C)(C)S
barrier: 89.2 ± 0.6 kcal/mol
reaction energy: 36.8 ± 0.6 kcal/mol

reactant: C=C(C)SC(C)(C)OC
product: C/C=C\SC(C)(C)OC
barrier: 114.0 ± 0.7 kcal/mol
reaction energy: 1.4 ± 0.6 kcal/mol

* * *

reactant: NC1=CCC1P.S=CCC1=CC1
product: N=C1[C@H](P)C[C@@H]1[C@H]1C[C@@H]1CC=S
barrier: 19.3 ± 0.8 kcal/mol
reaction energy: -54.6 ± 0.8 kcal/mol